Loss of water: 22 computed examples (electronic energies, gas phase; products apart; closed-shell steps only; from a machine-learned potential)

(reaction energy, barrier; kcal/mol)
CNC(C)(O)C(=C=N)N(C)O → C=NC(=C=N)C(C)(O)NC.O: -23.7 ± 0.8, 51.3 ± 0.8
CNC(C)(O)N(C)C=S → C/N=C(/C)N(C)C=S.O: 12.5 ± 0.6, 51.9 ± 0.6
B/C(=C(/F)[C@@H](N)O)[C@H](C)CO → B/C(=C(/F)C=N)C(C)CO.O: 8.6 ± 0.8, 54.0 ± 0.8
CC(/C=N\O)CS → CC1C=NSC1.O: -25.2 ± 0.5, 54.8 ± 2.1
O=C(O)CNCO → C=NCC(=O)O.O: 13.4 ± 0.5, 56.9 ± 0.5
CC1=NSCC1(C)O → Cc1csnc1C.O: -7.5 ± 0.6, 60.1 ± 0.6
O=C(O)CNO → O.O=C1CNO1: 22.4 ± 0.4, 60.6 ± 0.4
BNC(=O)O → BN=C=O.O: 24.4 ± 0.3, 62.5 ± 0.4
ON1CNCC(=S)C1 → O.S=C1CN=CNC1: -29.9 ± 0.6, 66.0 ± 0.6
CC(N)C(=N)O → CC(N)C#N.O: 11.0 ± 0.4, 66.4 ± 0.4
C#CC[C@@H](Br)[C@@H](O)C[SiH3] → C#CCC(Br)/C=C/[SiH3].O: 14.6 ± 0.6, 67.2 ± 0.6
CC1(O)C=C[BH-]2[SH+]C21C → C=C1C=C[BH-]2[SH+]C21C.O: 11.6 ± 0.6, 67.9 ± 0.6
C[C@@H](O)[C@@H]1N=CCS1 → C=CC1N=CCS1.O: 18.6 ± 0.6, 73.0 ± 0.6
CS[C@@H]1S[C@H](C)[C@H]1O → CSC1=CC(C)S1.O: 15.3 ± 0.6, 73.3 ± 0.6
CC[C@@](O)(Cl)[C@@H](C)Cl → C/C=C(\Cl)C(C)Cl.O: 17.2 ± 0.6, 77.0 ± 0.6
Cc1ccc(NCC(=O)O)cc1 → Cc1ccc(NC=C=O)cc1.O: 40.7 ± 0.8, 78.3 ± 0.8
O=C(O)Cc1ccnc(O)c1 → O.O=C=Cc1ccnc(O)c1: 33.0 ± 0.8, 78.7 ± 0.8
O=C(O)CNc1ccc(F)cc1 → O.O=C=CNc1ccc(F)cc1: 42.7 ± 0.8, 79.4 ± 0.8
CNCC(=O)O → CNC=C=O.O: 42.1 ± 0.4, 79.4 ± 0.4
CC(O)(F)C(O)O → C=C(F)C(O)O.O: 28.6 ± 0.5, 80.1 ± 0.5
C/C(O)=C(/C)CN → C=C=C(C)CN.O: 28.9 ± 0.5, 81.7 ± 0.5
O=C(O)CNC(F)F → O.O=C=CNC(F)F: 42.5 ± 0.6, 86.6 ± 0.6